Computed reactions, easiest found (electronic energies, gas phase; products apart; machine-learned potential, ±3 kJ/mol)

C=C(C)OC(C)(C)C(=O)F
→ C=C(C)C(=O)F.CC(C)=O: ΔE = 4 kJ/mol, barrier 171 kJ/mol  (loss of acetone)
→ CC(=O)COC(F)=C(C)C: ΔE = 59 kJ/mol, barrier 190 kJ/mol  ([3,3] sigmatropic shift)
→ C=C1CC(O)(F)C(C)(C)O1: ΔE = -12 kJ/mol, barrier 191 kJ/mol
→ C=C(C)C(=O)F.C=C(C)O: ΔE = 51 kJ/mol, barrier 276 kJ/mol
→ C#CC.CC(C)(O)C(=O)F: ΔE = 125 kJ/mol, barrier 342 kJ/mol
→ C=C1COC(F)C(C)(C)O1: ΔE = 44 kJ/mol, barrier 343 kJ/mol